Computed activation energies (gas phase, electronic energies; relative to separate molecules; from a machine-learned potential, ±0.8 kcal/mol)

{
 "reactant": "CP(C)C[Si](C)(C)Cl.FB(F)F",
 "reactions_kcal_mol": [
  {
   "product": "CB(F)F.CP(C)C[Si](C)(F)Cl",
   "barrier": 45.2
  },
  {
   "product": "CP(C)C[Si](C)(Cl)CB(F)F.F",
   "barrier": 58.5
  }
 ]
}
{
 "reactant": "CC(C)C[Si](C)(C)Cl.FB(F)F",
 "reactions_kcal_mol": [
  {
   "product": "CC(C)C[Si](C)(C)F.FB(F)Cl",
   "barrier": 26.1
  },
  {
   "product": "CB(F)F.CC(C)C[Si](C)(F)Cl",
   "barrier": 41.9
  },
  {
   "product": "CC(C)C[Si](C)(Cl)CB(F)F.F",
   "barrier": 56.0
  },
  {
   "product": "C.CC(C)[C@@H](B(F)F)[Si@](C)(F)Cl",
   "barrier": 79.7
  }
 ]
}